Calculated start, saddle point and product (gas phase, electronic energies; ±0.4 kcal/mol)

BC1OC1=O → O=C[BH2-]C#[O+]

8
reactant, positions in Å
B -0.064 0.330 -1.239
C 0.561 -0.194 0.058
O 0.371 0.679 1.343
C -0.316 -0.426 1.224
O -1.114 -1.074 1.808
H 0.075 -0.311 -2.229
H -0.715 1.320 -1.218
H 1.507 -0.720 0.105

8
transition state, 22.7 kcal/mol above the reactant
B -0.147 0.044 -0.929
C 1.030 0.081 -0.021
O 0.523 0.449 1.249
C -0.574 -0.202 0.803
O -1.447 -0.743 1.386
H -0.263 -0.695 -1.847
H -0.834 1.030 -0.834
H 2.019 -0.359 0.046

8
product, -28.8 kcal/mol relative to the reactant
B -0.185 -0.067 -0.615
C 1.161 0.236 0.210
O 1.272 0.186 1.423
C -1.247 -0.430 0.470
O -1.997 -0.685 1.265
H -0.113 -1.034 -1.326
H -0.634 0.890 -1.187
H 2.051 0.510 -0.389

Bond lengths, start to saddle to product (Å; atoms in order): C2–C4 1.48, 1.83, 2.51; O3–C4 1.31, 1.35, 2.76; B1–C4 2.59, 1.80, 1.56